Isomers by computed energy, kcal/mol (electronic energies, gas phase; best shapes found; from a machine-learned potential, ±0.6 kcal/mol)

BN(C=S)CS(C)=O  0.0
[BH3-]N(C#[S+])CS(C)=O  36.7
[BH3-]N(C#[S+])[CH-][S+](C)O  62.8
[BH3-]N(C#[S+])C[S+]([CH2-])O  64.7